Computed reactions and their energies (gas phase, no zero-point energy; products apart; closed-shell steps only; ±0.6 kcal/mol)

From CN1C=CC(=S)N(C)C1
1. CN1C=[N+](C)C([S-])=CC1; energy change 19.8 kcal/mol  (hydrogen shift)
2. CN1C=CC([S-])[N+](C)=C1; energy change 24.0 kcal/mol  (hydrogen shift)

---

From CC1(Br)SC(=O)S1
1. CC(=S)Br.O=C=S; energy change 1.6 kcal/mol  (retro-[2+2] cycloaddition)
2. CC(=S)SC(=O)Br; energy change 7.6 kcal/mol